Calculated reactions, lowest barriers found (gas phase, no zero-point energy; reactants and products apart; closed-shell steps only; ±0.6 kcal/mol)

Reactions of CN(C)C(=O)C(O)CN
  C=N.CN(C)/C(O)=C\O   activation energy 61.5 kcal/mol, ΔE = 52.1 kcal/mol
  CN(C)/C(O)=C(\O)CN   activation energy 72.5 kcal/mol, ΔE = 25.5 kcal/mol  ([1,3] hydrogen shift)
  CN(C)C(=O)/C=C/N.O   activation energy 79.8 kcal/mol, ΔE = 7.5 kcal/mol  (loss of water)
  CN(C)C=O.NCC=O   activation energy 92.0 kcal/mol, ΔE = 18.3 kcal/mol

* * *

Reactions of C=CSN=N.O=C/C=N/CO
  C=CSN(N)C(C=O)/N=C\O   activation energy 34.8 kcal/mol, ΔE = -25.3 kcal/mol  (addition)
  C[C@H](SN=N)[C@H](C=O)/N=C\O   activation energy 35.5 kcal/mol, ΔE = -35.8 kcal/mol  (addition)